Partners for O/C=C\CO: lowest calculated barriers found (electronic energies, gas phase; reactants and products apart; closed-shell steps only; from a machine-learned potential)

barrier and reaction energy in kcal/mol
hydrogen cyanide → N=CC(C=O)CO   27 ± 1   -16 ± 1
hydroxylamine → N[C@H](O)[C@@H](O)CO   47 ± 2   -60 ± 1
hydrogen bromide → Br.O=CCCO   4 ± 1   -7 ± 1
ethanol → CCOC(CO)CO   61 ± 1   -13 ± 1
phosphaethene → CPC(C=O)CO   10 ± 1   -37 ± 1
methylenetrimethylphosphorane → CP(C)(C)(C)OC/C=C\O   -3 ± 1   -25 ± 1
trimethylphosphine → CP(C)C/C=C\CO.O   85 ± 1   -5 ± 1